Hydrogen shift, calculated (electronic energies, gas phase; closed-shell steps only; ±0.6 kcal/mol)

(barrier; kcal/mol)
C=C1PC=CN=C1C(N)=S → Cc1pccnc1C(N)=S: 47.2
C=C1CBCONC1=N → C=C1C[BH-]=CO[NH2+]C1=N: 48.1
C[C@@H]1C(=O)C2=CC=N[C@@H]1O2 → CC1=C([O-])C2=CC=[NH+]C1O2: 60.3
CCC1=COC(C)N1C → CCC1=[N+](C)[C-](C)OC1: 62.9
CC1=CC(=O)CS1 → CC1=[S+]C=C([O-])C1: 64.7
OB1CCC(O)N1S → O[BH-]1CCC(O)=[N+]1S: 65.4
CN1CCN=CC1(C)F → C[NH+]1CC=N[CH-]C1(C)F: 68.1
O=C1CC(=S)NO1 → O=C1C=C([S-])[NH2+]O1: 69.0
CN1NC[C@@](C)(F)[C@H]1N → C[NH+]1N[CH-]C(C)(F)C1N: 71.8
CC1=C(O)OCC1(C)CN → C[C@@H]1C(O)=[O+][CH-][C@]1(C)CN: 72.4
NN1C=CSCC1=O → N[NH+]1C=CSC=C1[O-]: 80.9
CC1=C(N)C(=O)NC1 → CC1CN=C([O-])C1=[NH2+]: 87.0